Calculated relative energies of isomers, kJ/mol (electronic energies, gas phase; best shapes found; from a machine-learned potential)

isomer,energy
CC1=N/C(=C(/C)CO)C(C)O1,0
C=C=N/C(=C(/C)CO)C(C)O,170 ± 3
C[C@H](O)[C-]1[N+]#CC[C@]1(C)CO,320 ± 9